Easiest reactions found, calculated (gas phase, no zero-point energy; products apart; closed-shell steps only)

**BCC(C)OC(O)=S**

| product | barrier (kJ/mol) | reaction energy (kJ/mol) | kind |
|---|---|---|---|
| BOC(O)=S.C=CC | 68 ± 2 | -22 ± 2 | loss of propene |
| BCC(C)OC(=O)S | 124 ± 2 | -22 ± 2 | [1,3] hydrogen shift |
| BCC(C)O.O=C=S | 182 ± 2 | -16 ± 2 |  |
| B/C=C\C.OC(O)=S | 222 ± 2 | +59 ± 2 |  |

**CC(O)c1ccco1**

| product | barrier (kJ/mol) | reaction energy (kJ/mol) | kind |
|---|---|---|---|
| C=Cc1ccco1.O | 307 ± 1 | +44 ± 1 | loss of water |
| CC=O.c1ccoc1 | 359 ± 1 | +67 ± 1 | loss of acetaldehyde |
| C=C=CC(=O)C(C)O | 366 ± 1 | +98 ± 1 |  |
| CC(O)C=C=CC=O | 374 ± 1 | +123 ± 2 |  |
| C.O=Cc1ccco1 | 374 ± 2 | +40 ± 1 | loss of methane |

**C=C1C=CC(/C(C)=N/C)CS1**

| product | barrier (kJ/mol) | reaction energy (kJ/mol) | kind |
|---|---|---|---|
| C=C1SC[C@H]2C[C@@H]1C/C2=N\C | 264 ± 9 | -55 ± 3 |  |
| C/N=C(\C)C1=CC=C(C)SC1 | 265 ± 3 | -35 ± 3 | [1,5] hydrogen shift |
| C/N=C(\C)CC1=CC=CCS1 | 331 ± 9 | -6 ± 3 | [1,5] shift of a group |

**CC(O)CCO**

| product | barrier (kJ/mol) | reaction energy (kJ/mol) | kind |
|---|---|---|---|
| C/C=C/CO.O | 305 ± 1 | +62 ± 1 | loss of water |
| C=CC(C)O.O | 305 ± 1 | +57 ± 1 | loss of water |
| CC(=O)CCO.[H][H] | 380 ± 1 | +82 ± 1 | loss of hydrogen |
| C.O=CCCO | 381 ± 1 | +47 ± 1 | loss of methane |
| CC=O.CCO | 387 ± 1 | +63 ± 1 | loss of acetaldehyde |
| C=O.CC(C)O | 388 ± 1 | +83 ± 1 | loss of formaldehyde |